Addition: 6 computed examples (electronic energies, gas phase; relative to separate molecules; ±2 kJ/mol)

barrier, reaction energy in kJ/mol
C=P.CC/C=C/O | CCC(C=O)CP | 67 | -136
C=P.O/C=C/c1cccs1 | O=CC(CP)c1cccs1 | 72 | -127
Cl.O=C/C=C\O | O=CCC(O)Cl | 80 | -72
C=P.N#C/C=C\O | CPO/C=C\C#N | 130 | -133
C=CN(N)CCl.CC(F)C(=O)Br | C/C(F)=C(/Br)OC(C)N(N)CCl | 132 | -2
O/C=C/C(F)F.[N-]=[N+]=N | [N-]=[N+]=NC(CO)C(F)F | 156 | -64